Lowest calculated barriers found (electronic energies, gas phase; relative to separate molecules; products apart, ions in contact)

C=C(N)/C(F)=N/CCO

| product | barrier (kcal/mol) | reaction energy (kcal/mol) | kind |
|---|---|---|---|
| C=C(N)C1=NCCO1.F | 43 ± 1 | -4 ± 1 | loss of hydrogen fluoride |
| NC1=C(F)N(CCO)C1 | 58 ± 1 | 30 ± 1 | ring closure (ring of 4) |
| C=NC(F)C(=C)N.C=O | 59 ± 1 | 30 ± 1 | loss of formaldehyde |
| C=C(N)C1(F)NCCO1 | 61 ± 1 | -7 ± 1 |  |
| C=C/N=C(\F)C(=C)N.O | 67 ± 1 | 8 ± 1 | loss of water |
| C/C(N)=C(F)/N=C/CO | 81 ± 1 | 1 ± 1 | [1,5] hydrogen shift |


C=CC/C(=N\O)C1CC1

| product | barrier (kcal/mol) | reaction energy (kcal/mol) | kind |
|---|---|---|---|
| C[C@H]1C[C@]1(N=O)C1CC1 | 44 ± 1 | 19 ± 1 |  |
| C=C/C=C(/CC=C)NO | 61 ± 2 | 6 ± 1 |  |
| C1CON=C(C2CC2)C1 | 81 ± 1 | -9 ± 1 |  |


C=C(N)C(C)SS

| product | barrier (kcal/mol) | reaction energy (kcal/mol) | kind |
|---|---|---|---|
| CC1S(=S)C1(C)N | 17 ± 1 | 9 ± 1 |  |
| C/C=C(/N)CSS | 41 ± 1 | 2 ± 1 | [1,3] shift of a group |
| C=C(N)C(C)=S.S | 73 ± 2 | 18 ± 1 | loss of hydrogen sulfide |


B[C@H]1OC([C@H]([SiH3])S)=CC1=O

| product | barrier (kcal/mol) | reaction energy (kcal/mol) | kind |
|---|---|---|---|
| B[C@@H]1O/C1=C/C(=O)[C@H]([SiH3])S | 46 ± 1 | 35 ± 1 | [1,5] shift of a group |
| BC1[OH+]/C(=C(\[SiH3])S)C=C1[O-] | 74 ± 1 | 54 ± 1 | [1,3] hydrogen shift |
| BC1O/C(=C(/[SiH3])S)C=C1O | 105 ± 1 | 13 ± 1 | [1,5] hydrogen shift |


C=C(C#N)SCC

| product | barrier (kcal/mol) | reaction energy (kcal/mol) | kind |
|---|---|---|---|
| C=C.CC(=S)C#N | 48 ± 1 | 26 ± 1 | loss of ethylene |
| C=C=C=N.CC=S | 67 ± 1 | 62 ± 1 |  |
| N#CC1CCCS1 | 95 ± 1 | -16 ± 1 |  |
| N=C=C1CCCS1 | 97 ± 1 | 9 ± 1 |  |


Cc1coc(O)c1.FC1CPCS1

| product | barrier (kcal/mol) | reaction energy (kcal/mol) | kind |
|---|---|---|---|
| CC1=C[C@](O)(P2CS[C@@H](F)C2)OC1 | 33 ± 1 | -14 ± 1 | addition |
| CC1=C[C@](O)([C@@H]2PCS[C@@H]2F)OC1 | 49 ± 1 | -12 ± 1 | addition |
| CC1=C[C@H](O)O[C@H]1[C@]1(F)CPCS1 | 57 ± 1 | -15 ± 1 | addition |


C1=CNOCC1.C[C@H]1[SiH2][C@H]1Br

| product | barrier (kcal/mol) | reaction energy (kcal/mol) | kind |
|---|---|---|---|
| CC(CBr)[SiH2]N1C=CCCO1 | 17 ± 1 | -57 ± 1 |  |
| C[C@@H]1[C@H](Br)[Si@H]1[C@H]1CCONC1 | 46 ± 1 | -28 ± 1 | addition |


OCN1C=C(Br)NC1

| product | barrier (kcal/mol) | reaction energy (kcal/mol) | kind |
|---|---|---|---|
| BrC1=CNCN1.C=O | 45 ± 1 | 19 ± 1 | loss of formaldehyde |
| BrC1C=NCN1.C=O | 46 ± 1 | 4 ± 1 | loss of formaldehyde |
| C=[NH+][C-](Br)/C=N\CO | 50 ± 1 | 22 ± 1 | ring opening |
| OCN1[CH-][NH+]=C(Br)C1 | 64 ± 1 | 27 ± 1 | hydrogen shift |
| OCN1C=C=[NH+]C1.[Br-] | 65 ± 2 | 45 ± 1 | dissociation |
| OCN1CN=CC1Br | 71 ± 1 | -15 ± 1 |  |